Computed reactions, easiest found (gas phase, no zero-point energy; reactants and products apart; closed-shell steps only; from a machine-learned potential)

**C/C=C(/C)NCC(C)=O**

| product | barrier (kJ/mol) | reaction energy (kJ/mol) |
|---|---|---|
| C=C[C@@]1(C)NC[C@H](C)O1 | 226 ± 3 | +16 ± 3 |
| C=C(O)CN/C(C)=C\C | 297 ± 3 | +53 ± 3 |
| C.C/C=C(/C)NC=C=O | 381 ± 3 | +137 ± 3 |
| C.CC=C=NCC(C)=O | 443 ± 9 | +113 ± 3 |


**CC1=CC(C)C1.CS/C=C/CO**

| product | barrier (kJ/mol) | reaction energy (kJ/mol) |
|---|---|---|
| CS[C@@H](/C=C\O)[C@H]1[C@H](C)C[C@@H]1C | 155 ± 4 | -125 ± 4 |
| CSC[C@@H](CO)[C@@]1(C)C=C(C)C1 | 160 ± 4 | -97 ± 4 |
| CS/C=C(/CO)[C@]1(C)C[C@@H](C)C1 | 370 ± 4 | -103 ± 4 |


**C=C[C@@](C)(CF)[C@@H](N)O**

| product | barrier (kJ/mol) | reaction energy (kJ/mol) |
|---|---|---|
| C=CC(C)(C=O)CF.N | 158 ± 3 | +49 ± 3 |
| C/C=C(\C)CF.NC=O | 172 ± 3 | -7 ± 3 |
| C/C=C(\C)CF.N=CO | 215 ± 3 | +38 ± 3 |
| C/C=C(/C)CF.N=CO | 219 ± 3 | +42 ± 3 |
| C=CC(C)(C=N)CF.O | 235 ± 3 | +58 ± 3 |
| C[C@@]1(CF)CCO[C@@H]1N | 320 ± 3 | -42 ± 3 |


**BCC[C@@H]1C[C@@H]1C(=O)O**

| product | barrier (kJ/mol) | reaction energy (kJ/mol) |
|---|---|---|
| O=C[C@H]1C[C@H]1CCBO | 90 ± 3 | -118 ± 3 |
| BC/C=C\CC=C(O)O | 196 ± 3 | +81 ± 3 |
| BO.O=C1CC[C@@H]2C[C@H]12 | 200 ± 3 | -75 ± 3 |
| BC/C=C/CCC(=O)O | 315 ± 3 | -31 ± 3 |
| BCCC1CC1=C(O)O | 332 ± 3 | +163 ± 3 |


**C=C(F)[C@@H]1C[C@@]1(C)F**

| product | barrier (kJ/mol) | reaction energy (kJ/mol) |
|---|---|---|
| C=C(F)C/C=C(\C)F | 175 ± 3 | -33 ± 2 |
| C=C(F)C/C=C(/C)F | 203 ± 2 | -36 ± 2 |
| C=C(F)C1CC1=C.F | 290 ± 2 | +106 ± 2 |
| C#C[C@@H]1C[C@@]1(C)F.F | 308 ± 2 | +112 ± 2 |
| C=C(F)C1=C(C)C1.F | 314 ± 2 | +136 ± 2 |
| C=C=C1CC1(C)F.F | 342 ± 2 | +153 ± 2 |
| C=C=CC(C)(F)CF | 346 ± 2 | +28 ± 2 |
| C/C(F)=C\C=C(/C)F | 366 ± 2 | -54 ± 2 |


**C=C(P)C#CBr.O=C=C(F)Br**

| product | barrier (kJ/mol) | reaction energy (kJ/mol) |
|---|---|---|
| O=C1C[C@@](P)(C#CBr)[C@]1(F)Br | 24 ± 3 | -175 ± 3 |
| C=C(P)C1=C(Br)C(=O)C1(F)Br | 42 ± 3 | -292 ± 3 |
| C=C(C#CBr)PC(=O)C(F)Br | 140 ± 3 | -195 ± 3 |


**CBC[C@@H](C)[C@@](F)(CC)NC**

| product | barrier (kJ/mol) | reaction energy (kJ/mol) |
|---|---|---|
| CBCC(C)/C(CC)=N\C.F | 159 ± 3 | +71 ± 3 |
| CBCCC.CC/C(F)=N/C | 455 ± 3 | +72 ± 3 |


**CNN1[C@@H]2C[C@@H]2NC[C@@H]1C**

| product | barrier (kJ/mol) | reaction energy (kJ/mol) |
|---|---|---|
| CNN1[C-](C)C[NH2+][C@H]2C[C@H]21 | 338 ± 3 | +322 ± 3 |
| CNN(C(C)C=N)C1CC1 | 443 ± 3 | +27 ± 3 |


**NC1(C(Br)=C=S)N[SiH2]1**

| product | barrier (kJ/mol) | reaction energy (kJ/mol) |
|---|---|---|
| NC1=C(Br)C(=S)N[SiH2]1 | 63 ± 2 | -293 ± 2 |
| N=C(N)[SiH2]SC#CBr | 117 ± 2 | -68 ± 2 |
| N=C(N)C(=C=S)[SiH2]Br | 133 ± 3 | -279 ± 3 |


**CN1N[SiH]1C.CNCCC=O**

| product | barrier (kJ/mol) | reaction energy (kJ/mol) |
|---|---|---|
| CNCCCO[Si]1(C)NN1C | 121 ± 3 | -194 ± 3 |
| CCNC.CN1N(C=O)[SiH]1C | 281 ± 3 | -42 ± 3 |


**C#CC(=O)F.CCP(Cl)SN**

| product | barrier (kJ/mol) | reaction energy (kJ/mol) |
|---|---|---|
| [CH-]=C([NH2+]SP(Cl)CC)C(=O)F | 133 ± 3 | +96 ± 3 |
| CCP(SN)/C(=C\Cl)C(=O)F | 214 ± 3 | -103 ± 3 |
| C#C.CCP(Cl)SNC(=O)F | 272 ± 3 | -44 ± 3 |
| NSP(Cl)CCC=C=C(O)F | 308 ± 3 | -23 ± 3 |


**Cn1[c-][n+](C)cc1F**

| product | barrier (kJ/mol) | reaction energy (kJ/mol) |
|---|---|---|
| Cc1nc(F)cn1C | 238 ± 2 | -159 ± 2 |
| C/N=C1\C(F)=CN1C | 348 ± 2 | +90 ± 2 |
| C/N=C1\C=C(F)N1C | 348 ± 2 | +58 ± 2 |
| CN1[C][NH+](C)[C-]=C1F | 367 ± 2 | +291 ± 2 |
| [CH2-][N+]1=CC(F)N(C)[C]1 | 437 ± 2 | +181 ± 2 |